Calculated reactions, lowest barriers found (electronic energies, gas phase; reactants and products apart; closed-shell steps only)

F[B-](F)(F)[N+]#CCC1CO1
  FB(F)/N=C(\F)CC1CO1   ΔE = 79 ± 3 kJ/mol, activation energy 167 ± 3 kJ/mol  ([1,3] shift of a group)
  OC/C=C\C#[N+][B-](F)(F)F   ΔE = -52 ± 3 kJ/mol, activation energy 225 ± 3 kJ/mol
  OC/C=C/C#[N+][B-](F)(F)F   ΔE = -55 ± 3 kJ/mol, activation energy 229 ± 3 kJ/mol
  C=CC[O+]=C=N[B-](F)(F)F   ΔE = 16 ± 3 kJ/mol, activation energy 243 ± 3 kJ/mol
  CC(=O)CC#[N+][B-](F)(F)F   ΔE = -113 ± 3 kJ/mol, activation energy 257 ± 9 kJ/mol
  C=CC#[N+][B-](F)(F)F.C=O   ΔE = 37 ± 3 kJ/mol, activation energy 339 ± 3 kJ/mol  (loss of formaldehyde)
  F[B-](F)(F)[NH+]=C=CC1CO1   ΔE = 90 ± 3 kJ/mol, activation energy 389 ± 3 kJ/mol

---

CO/C(=C/O)PC
  C.COC(=P)C=O   ΔE = 41 ± 2 kJ/mol, activation energy 247 ± 2 kJ/mol  (loss of methane)
  CO.CP=C=CO   ΔE = 106 ± 2 kJ/mol, activation energy 248 ± 2 kJ/mol  (loss of methanol)
  COC(C=O)PC   ΔE = -20 ± 2 kJ/mol, activation energy 258 ± 2 kJ/mol  ([1,3] hydrogen shift)

---

C/C(C=S)=C\O.[C-]#[N+]O/C=C/C
  C/C(C=S)=C\OC#N.CCC=O   ΔE = -259 ± 4 kJ/mol, activation energy 213 ± 4 kJ/mol

---

C#C[C@H]([C@@H](C)N)N(C)C
  C=C=CN(C)C.C=CN   ΔE = 86 ± 3 kJ/mol, activation energy 245 ± 3 kJ/mol
  C[C@H]1/C(=C\N)[C@H]1N(C)C   ΔE = 5 ± 3 kJ/mol, activation energy 305 ± 3 kJ/mol
  C=C1N[C@H](C)[C@@H]1N(C)C   ΔE = -30 ± 3 kJ/mol, activation energy 319 ± 3 kJ/mol
  C.C#CC(C=N)N(C)C   ΔE = 77 ± 3 kJ/mol, activation energy 378 ± 9 kJ/mol  (loss of methane)